Easiest reactions found, calculated (electronic energies, gas phase; reactants and products apart; closed-shell steps only; machine-learned potential, ±0.7 kcal/mol)

{"reactant": "C/C(=C(\\C)[C@H](C)F)[C@H](C)O", "reactions_kcal_mol": [{"product": "C/C=C(C)/C(C)=C(/C)O.F", "barrier": 57.4, "reaction_energy": 5.9, "type": "loss of hydrogen fluoride"}, {"product": "C=C/C(C)=C(/C)C(C)F.O", "barrier": 70.2, "reaction_energy": 12.4, "type": "loss of water"}, {"product": "C/C=C(\\C)C(C)F.CC=O", "barrier": 83.8, "reaction_energy": 12.6, "type": "loss of acetaldehyde"}]}

{"reactant": "CNCC1CCC(O)=C1C", "reactions_kcal_mol": [{"product": "CNC[C@H]1CCC(=O)[C@@H]1C", "barrier": 69.8, "reaction_energy": -10.4}, {"product": "CCC(CNC)C(C)=C=O", "barrier": 84.7, "reaction_energy": 13.9}]}

{"reactant": "CC1=NC1C=N.ON=C=CBr", "reactions_kcal_mol": [{"product": "CC1=C(C=N)N1C(Br)/C=N\\O", "barrier": 42.6, "reaction_energy": -13.1, "type": "addition"}]}

{"reactant": "C/C=N\\C(O)=C(\\C)F", "reactions_kcal_mol": [{"product": "C/C(F)=C(\\O)N1CC1", "barrier": 69.6, "reaction_energy": 20.3}]}